Calculated reaction path (gas phase, electronic energies; ±0.5 kcal/mol)

ClC1=NC=NCC1 → C=N/C=N\C(=C)Cl (ring opening)

Reactant (Å):
Cl -1.02 2.62 -0.91
C -0.20 1.13 -0.57
N 0.58 0.64 -1.44
C 1.21 -0.57 -1.05
N 0.82 -1.40 -0.17
C -0.37 -1.01 0.57
C -0.47 0.50 0.76
H 2.10 -0.80 -1.63
H -0.36 -1.52 1.53
H -1.24 -1.38 0.02
H -1.44 0.80 1.14
H 0.29 0.85 1.46

Transition state (Å), 42.8 kcal/mol above it:
Cl -1.22 2.26 -1.27
C -0.12 1.23 -0.39
N 0.93 0.80 -1.08
C 1.20 -0.50 -1.08
N 0.37 -1.43 -0.65
C -0.43 -1.34 0.39
C -0.46 0.87 0.89
H 2.05 -0.82 -1.67
H -0.00 -1.32 1.38
H -1.42 -1.76 0.30
H -1.37 1.24 1.33
H 0.35 0.63 1.56

Product (Å), at 28.6 kcal/mol:
Cl -1.28 1.76 -1.20
C -0.07 1.28 -0.06
N 1.08 0.73 -0.65
C 1.04 -0.47 -1.09
N -0.07 -1.30 -1.14
C -0.51 -1.84 -0.08
C -0.23 1.51 1.24
H 1.93 -0.86 -1.58
H -0.03 -1.72 0.89
H -1.40 -2.45 -0.14
H -1.11 1.99 1.61
H 0.56 1.23 1.92

Changing bonds at start, saddle and product (Å; atoms numbered as listed): C6-C7 1.52, 2.27, 3.61


CC(=O)/[NH+]=C/N(C)[O-] → CC(=O)/N=C/N(C)O ([1,4] hydrogen shift)

Reactant (Å):
C -0.63 -0.38 -0.28
N -0.67 -1.57 0.25
C -1.78 -2.48 -0.01
O 0.26 -2.00 1.03
N 0.45 0.39 0.03
C 0.62 1.66 -0.46
C 1.85 2.37 0.04
O -0.19 2.16 -1.22
H -1.40 -0.01 -0.93
H -1.37 -3.38 -0.47
H -2.24 -2.73 0.94
H -2.50 -2.01 -0.68
H 1.11 -0.06 0.66
H 2.06 3.21 -0.61
H 2.71 1.70 0.07
H 1.67 2.74 1.05

Transition state (Å), 12.3 kcal/mol above it:
C -0.71 -0.26 -0.38
N -0.72 -1.45 0.17
C -1.70 -2.48 0.04
O 0.36 -1.69 0.95
N 0.39 0.42 -0.01
C 0.62 1.70 -0.48
C 1.87 2.33 0.06
O -0.13 2.26 -1.25
H -1.49 0.09 -1.03
H -1.24 -3.37 -0.39
H -2.10 -2.72 1.02
H -2.50 -2.12 -0.61
H 0.81 -0.55 0.70
H 2.13 3.19 -0.55
H 2.68 1.61 0.09
H 1.68 2.66 1.08

Product (Å), at 3.8 kcal/mol:
C -0.53 -0.27 -0.26
N -0.66 -1.48 0.24
C -1.71 -2.44 0.03
O 0.34 -1.93 1.07
N 0.52 0.43 0.07
C 0.58 1.70 -0.52
C 1.78 2.50 -0.09
O -0.24 2.13 -1.30
H -1.32 0.08 -0.93
H -1.30 -3.34 -0.43
H -2.17 -2.69 0.98
H -2.45 -1.99 -0.63
H 0.94 -1.15 1.08
H 1.90 3.36 -0.74
H 2.67 1.88 -0.09
H 1.61 2.84 0.93

Bond lengths, start to saddle to product (Å; atoms in order): N5-H13 1.01, 1.27, 1.91; O4-H13 2.15, 1.26, 0.98